Loss of hydrogen bromide, calculated barrier (gas phase, no zero-point energy; closed-shell steps only; machine-learned potential)

barrier in kcal/mol
CC1=C(C(Br)=C=O)C(P)C1 → Br.CC1=CC(P)C1=C=C=O: 60.1 ± 0.7
C[C@@H]1[C@@H](Br)C1(F)F → Br.CC1=CC1(F)F: 75.3 ± 0.5
CC(Br)=C=C(C)C#CBr → Br.C=C(C#CC)C#CBr: 42.5 ± 0.7
CCC(Br)C#CCN → Br.CCC=C=C=CN: 47.8 ± 0.6
CC(Br)=C=C(C)C#CBr → Br.C=C=C=C(C)C#CBr: 51.7 ± 2.1
C#CC(Br)(C=C)CP → Br.C#C/C(C=C)=C\P: 42.7 ± 2.1
CC[C@@]1(C)CC[C@H](Br)[C@H]1C → Br.CC[C@@]1(C)CC=C[C@H]1C: 51.5 ± 0.7
ClCC1(CCBr)CO1 → Br.C=CC1(CCl)CO1: 62.9 ± 0.6
CC(C)(Br)C1(F)CS1 → Br.C=C(C)C1(F)CS1: 48.6 ± 0.6
CC[C@@](Cl)(Br)[C@H](C)SC → Br.C/C=C(/Cl)C(C)SC: 53.0 ± 0.6
CC(C)(N)C(C)(S)Br → Br.C=C(S)C(C)(C)N: 36.1 ± 0.6
FSC1(Br)C=NC1 → Br.FSC1=CN=C1: 64.8 ± 0.5